Loss of formaldehyde: 6 computed examples (gas phase, no zero-point energy; products apart; closed-shell steps only; from a machine-learned potential, ±0.6 kcal/mol)

barrier, reaction energy in kcal/mol
- CC(C)(C=O)C(C)(N)C=S → C=C(C)C(C)(N)C=S.C=O: 78, 30
- C[C@@]1(CO)CCC[C@@H](O)C1 → C=O.C[C@H]1CCC[C@@H](O)C1: 97, 19
- C=C(SC)C(C)CO → C/C=C(\C)SC.C=O: 42, 21
- CCC(N)C=C=CCO → C=C=CC(N)CC.C=O: 86, 20
- CON(CO)C(=S)Cl → C=O.CO/N=C(\S)Cl: 41, 20
- CC(C)=C=C(C)SCO → C=O.CC(C)=C=C(C)S: 54, 21